Lowest calculated barriers found (gas phase, electronic energies; products apart; from a machine-learned potential, ±0.6 kcal/mol)

product, barrier, reaction energy (kcal/mol)

Reactions of OC1=CN[C@H]2C[C@@H]12
OC1=CCC=[NH+][CH-]1	12.4	5.4  (ring opening)
O=C1CN[C@H]2C[C@@H]12	62.4	-12.3  ([1,3] hydrogen shift)
O=C=CNC1CC1	85.6	15.0

* * *

Reactions of C[C@]1(N)CCC[Si@@H]1S
C[C@H]1CCC[Si@H]([S-])[NH2+]1	51.1	-15.4
CCCC(C)(N)[SiH]=S	51.9	17.4
CCC[C@]1(C)[NH2+][Si@H]1[S-]	52.4	9.4
CC(N)CCC[SiH]=S	52.7	15.3
CC1([NH3+])CCC[Si-]1S	52.9	44.4  ([1,3] hydrogen shift)
C=C1CCC[SiH]1S.N	71.3	15.0  (loss of ammonia)
CC1=CCC[SiH]1S.N	73.1	9.9  (loss of ammonia)